Computed reactions and their energies (gas phase, no zero-point energy; reactants and products apart; closed-shell steps only)

product, reaction energy (kJ/mol)

**C=CC(=C)/C=C/C1CC1**
C1=C(/C=C/C2CC2)CC1	30 ± 2
C=CC/C=C/C(=C)C=C	-14 ± 2
C=C/C(C)=C/[C@H]1[C@@H]2C[C@H]12	69 ± 2
C=C/C(C)=C\C=C1CC1	26 ± 2

**C/C(N)=C/N1CCCCS1**
CC(=N)/C=N\CCCCS	35 ± 3
C=C(N)/C=N/CCCCS	10 ± 3
C=C([NH3+])[CH-]N1CCCCS1	243 ± 3
C=S.CC1(N)C=NCCC1	77 ± 3
C[C@H](N)[C@@H]1[C@@H]2CCN1SC2	-24 ± 3

**C=C/C=C\C(=O)O**
OC1=CC=CCO1	60 ± 1
O=C(O)C1C=CC1	54 ± 1
O=C=C/C=C\CO	116 ± 1
O[C@]12CC=C[C@H]1O2	113 ± 1
CC1C=CC(=O)O1	-39 ± 1
C=CC=C.O=C=O	-13 ± 1
OC1=C[C@H]2C[C@H]2O1	123 ± 1
C=CC=C=C(O)O	186 ± 1
O=C1C=CCCO1	-17 ± 1

**COC1([O-])C=CC(=O)C=C1CC(C)=O**
COC1C=C([O-])C=C(CC(C)=O)C1=O	19 ± 2

**C=CCC(=O)OC(C)C=C**
C=CCC(=O)OC/C=C/C	2 ± 2
C=CCC(=O)OC/C=C\C	6 ± 2
C=CC=C.C=CCC(=O)O	57 ± 2
C=C=CC.C=CCC(=O)O	111 ± 2
C=CCC(=O)O/C(C)=C\C	-9 ± 2
C=C[C@H]1C(=O)O[C@H](C)[C@@H]1C	-81 ± 2
C=C[C@H](C)O[C@H]1C=CCO1	74 ± 2

**C=C(/C=C\CC)CC(C)=O**
C=C(/C=C\CC)/C=C(/C)O	22 ± 2
CC/C=C\C1=CC(C)OC1	14 ± 2
CCC=C=C1COC(C)C1	67 ± 2

**C#CC1=CC(C)(F)C=CN1**
C#CC1=NC[C@H]2[C@@H]1[C@@]2(C)F	80 ± 3
C#C[C@H]1N=C[C@@H]2[C@H]1[C@]2(C)F	103 ± 3

**CC(F)(OCO)C(=N)Cl**
C[C@]1(F)OCO[C@@]1(N)Cl	-38 ± 3
C=O.CC(O)(F)C(=N)Cl	48 ± 3
C/C(F)=C(/N)Cl.O=CO	7 ± 3
C/C(F)=C(\N)Cl.O=CO	10 ± 3

**C=C(O)/C=C/C#N**
N#CC1C=C(O)C1	44 ± 2
CC(=O)/C=C/C#N	-31 ± 2
N#CCC1CC1=O	82 ± 2
C=C1OC1C=C=N	213 ± 2

**CC(C=O)N=O.NCC1C=C1Br**
C/C(C=O)=N/O[C@]1(Br)C[C@H]1CN	-258 ± 4
C[C@H](N=O)[C@@H](O)[C@]1(Br)C=C1CN	-123 ± 4
C[C@H](N=O)C(=O)[C@H]1[C@H](Br)[C@@H]1CN	-249 ± 4

**BrC1=NS[C@H]2O[C@@H]12**
O=C/C=C(/Br)N=S	99 ± 9
O=C1CSN=C1Br	-111 ± 2

**C=C(/C=C/CN)S(C)(=O)=O**
CS(=O)(=O)C1=CC(CN)C1	44 ± 3
C=C(/C=C/CN)S(=C)(=O)O	198 ± 3